Calculated reactions (gas phase, no zero-point energy; relative to separate molecules)

reactant: CC[C:1](C)(N=[NH:4])[CH2:2][OH:3]
product: CC/[C:1](C)=N/[NH2:4].[CH2:2]=[O:3]
bonds: broken C1–C2, O3–H5; formed N4–H5
barrier: 136 ± 2 kJ/mol

reactant: CC[C:1](C)(N=[NH:4])[CH2:2][OH:3]
product: CC/[C:1](C)=N\[NH2:4].[CH2:2]=[O:3]
bonds: broken C1–C2, O3–H5; formed N4–H5
barrier: 141 ± 2 kJ/mol

reactant: C[C:3](CO)(N=[NH:4])[CH2:2][CH3:1]
product: C/[C:3](CO)=N\[NH2:4].[CH2:1]=[CH2:2]
bonds: broken C1–H5, C2–C3; formed N4–H5
barrier: 207 ± 2 kJ/mol

reactant: CC[C:1](C)(N=N)[CH2:2][OH:3]
product: CC[CH:1](C)N=N.[CH2:2]=[O:3]
bonds: broken C1–C2, O3–H4; formed C1–H4
barrier: 395 ± 2 kJ/mol

reactant: Fc1c[cH:1][cH:2]cn1.[N+](=[NH:3])=[N-:4]
product: FC1=C[C@@H:1]2[C@H:2](C=N1)[N:4]=N[NH:3]2
bonds: formed C1–N3, C2–N4
barrier: 151 ± 3 kJ/mol

reactant: F[c:1]1nccc[cH:2]1.[N+](=[NH:3])=[N-:4]
product: F[C@:1]12N=CC=C[C@H:2]1[N:4]=N[NH:3]2
bonds: formed C1–N3, C2–N4
barrier: 153 ± 3 kJ/mol

reactant: Fc1c[cH:1][cH:2]cn1.[N+](=[NH:3])=[N-:4]
product: FC1=C[C@@H:1]2[C@H:2](C=N1)[NH:3]N=[N:4]2
bonds: formed C1–N4, C2–N3
barrier: 161 ± 3 kJ/mol

reactant: F[c:1]1nccc[cH:2]1.[N+](=[NH:3])=[N-:4]
product: F[C@@:1]12N=CC=C[C@@H:2]1[NH:3]N=[N:4]2
bonds: formed C1–N4, C2–N3
barrier: 171 ± 3 kJ/mol

reactant: Fc1c[cH:1][cH:2]cn1.[N+](=[NH:3])=[N-:4]
product: FC1=C[CH:1]([N:4]=[N+]=[N-:3])[CH2:2]C=N1
bonds: broken N3–H5; formed C1–N4, C2–H5
barrier: 185 ± 3 kJ/mol

reactant: F[c:2]1cc[cH:1]cn1.N=[N+:3]=[N-:4]
product: [NH-][N+:3]1=[N:4][C@@H:1]2C=C[C@@:2]1(F)N=C2
bonds: formed C1–N4, C2–N3
barrier: 213 ± 3 kJ/mol

reactant: C(=[CH2:3])[OH:4].Cc1ccc[cH:1][n:2]1
product: CC1=CC=C[CH:1]([CH2:3]C=[O:4])[NH:2]1
bonds: broken O4–H5; formed C1–C3, N2–H5
barrier: 86 ± 3 kJ/mol

reactant: C[c:2]1cc[cH:1]cn1.O[CH:4]=[CH2:3]
product: C[C@@:2]12C=C[C@@H:1](C=N1)[C@H:4](O)[CH2:3]2
bonds: formed C1–C4, C2–C3
barrier: 134 ± 3 kJ/mol

reactant: Cc1n[cH:1]cc[cH:2]1.OC=[CH2:3]
product: CC1=N[CH:1](/[CH:3]=C\O)C=C[CH2:2]1
bonds: broken C3–H4; formed C1–C3, C2–H4
barrier: 187 ± 3 kJ/mol

reactant: C(=[CH2:3])[OH:4].C[c:1]1nccc[cH:2]1
product: C[C@H:1]1N=CC=C[C@@H:2]1[CH2:3]C=[O:4]
bonds: broken O4–H5; formed C1–H5, C2–C3
barrier: 209 ± 3 kJ/mol

reactant: CN1C[CH:3]=[CH:4]S1.NCC(C=[CH2:1])=[S:2]
product: CN1C[C@@H:3]2[CH2:1]C=C(CN)[S:2][C@@H:4]2S1
bonds: formed C1–C3, S2–C4
barrier: 55 ± 4 kJ/mol

reactant: CN1C[CH:3]=[CH:4]S1.NCC(C=[CH2:1])=[S:2]
product: CN1C[C@H:3]2[S:2]C(CN)=C[CH2:1][C@H:4]2S1
bonds: formed C1–C4, S2–C3
barrier: 68 ± 4 kJ/mol

reactant: C=C[C:1](CN)=[S:2].CN1S[CH:4]=C[CH2:3]1
product: C=C[C@:1](CN)([SH:2])[C@H:4]1C=[CH:3]N(C)S1
bonds: broken C3–H5; formed C1–C4, S2–H5
barrier: 104 ± 4 kJ/mol

reactant: CN1C[CH:3]=CS1.NCC(C=[CH2:1])=[S:2]
product: CN1C[C:3]([S:2]/C(=C/[CH3:1])CN)=CS1
bonds: broken C3–H4; formed C1–H4, S2–C3
barrier: 223 ± 4 kJ/mol

reactant: CCC[C@@](C)(N)O[C@@H:1]([OH:2])[F:3]
product: CCCC(C)(N)O[CH:1]=[O:2].[FH:3]
bonds: broken C1–F3, O2–H4; formed F3–H4
barrier: 131 ± 3 kJ/mol

reactant: CCC[C@@](C)(N)[O:1][C@H:2](F)[OH:3]
product: CCCC(C)(N)[OH:1].F[CH:2]=[O:3]
bonds: broken O1–C2, O3–H4; formed O1–H4
barrier: 192 ± 3 kJ/mol

reactant: CCC[C@@:1](O[C@@H](O)F)([CH3:2])[NH2:3]
product: CCC[C:1](OC(O)F)=[NH:3].[CH4:2]
bonds: broken C1–C2, N3–H4; formed C2–H4
barrier: 385 ± 9 kJ/mol

reactant: CCC[C@@:1](O[C@@H](O)F)([CH3:2])[NH2:3]
product: CCC[C@H:1](O[C@@H](O)F)[CH2:2][NH2:3]
bonds: broken C1–N3, C2–H4; formed C1–H4, C2–N3
barrier: 513 ± 3 kJ/mol

reactant: C1N=C1C[SH:1].O=[C:2]1PCC[S:3]1
product: O=[C:2](PCC[SH:3])[S:1]CC1=NC1
bonds: broken S1–H4, C2–S3; formed S1–C2, H4–S3
barrier: 162 ± 3 kJ/mol

reactant: C1CS[C:4](=[O:3])P1.SC[C:1]1=N[CH2:2]1
product: SC[C@:1]1([C@:4]2([OH:3])PCCS2)N=[CH:2]1
bonds: broken C2–H5; formed C1–C4, H5–O3
barrier: 203 ± 3 kJ/mol

reactant: C1CS[C:3](=[O:2])P1.C1N=C1C[SH:1]
product: C1CS[CH:3]([O:2][S:1]CC2=NC2)P1
bonds: broken S1–H4; formed S1–O2, H4–C3
barrier: 370 ± 3 kJ/mol